Isomers by computed energy, kJ/mol (gas phase, electronic energies; best shapes found; from a machine-learned potential)

C=CC1=C(C=C)SCC1 < C#CC1=C(CC)SCC1 < C=C=C1CCS/C1=C/C < C=C1C2=C(SCC2)C1C < C=C=C(C=C)/C(S)=C\C
0, 59 ± 3, 72 ± 3, 81 ± 3, 147 ± 3

---

NC#C/N=C/C=O < NC#CN1CC1=O < C=C([O-])N=C=C=[NH2+] < N=C=C1N2CC12O
0, 96 ± 2, 133 ± 9, 159 ± 2

---

CC[C@H](P)[C@@H]1CS[Si@@H](O)C1 < C=C(C[Si@H](O)S)[C@@H](P)CC < CC[C@H](P)[C@@H](C)CS[SiH]=O < CC[C@H](P)[C@H](C=S)C[SiH2]O
0, 48 ± 3, 134 ± 3, 184 ± 3

---

C=CC(=C)CC(C)=O < C=CC/C=C/C(C)=O < CC(=O)C[C@@]12C[C@@H]1C2 < C=C(O)C[C@@]12C[C@@H]1C2
0, 12 ± 1, 113 ± 1, 162 ± 1

---

O=C1NCCC1F < O=C=NCCCF < OC1=NCCC1F < C=N/C(O)=C(\C)F < O[C@H]1N2CC[C@@]12F
0, 36 ± 2, 45 ± 2, 137 ± 2, 239 ± 2

---

C[C@H]1CCCO[C@@H]1C < CCC1(C)CCCO1 < C/C=C(\C)CCCO
0, 11 ± 1, 58 ± 1